Computed reactions and their energies (gas phase, electronic energies; products apart; machine-learned potential, ±0.7 kcal/mol)

CCSC/N=C(/C)C(=O)S
  CCSC/N=C(/C)C(O)=S   energy change 1.6 kcal/mol
  CCS/C=N/C(C)=C(\O)S   energy change 3.3 kcal/mol
  C=NC(C)C(=O)S.CC=S   energy change 20.3 kcal/mol
  C=NC(=C)C(=O)S.CCS   energy change 20.9 kcal/mol
  CCSC/N=C(/C)S.[C-]#[O+]   energy change 2.3 kcal/mol
  C=C(NCSCC)C(=O)S   energy change -3.0 kcal/mol
  C/C=N/CSCC.O=C=S   energy change -10.0 kcal/mol